Calculated reaction path (electronic energies, gas phase; ±0.5 kcal/mol)

C#C[C@H]1N[C@H]1CCl → C=C=CN/C=C/Cl

13
reactant, positions in Å
C -0.730 -0.237 0.694
N 0.358 0.296 1.514
C 0.654 -0.745 0.505
C -1.319 0.745 -0.268
Cl -2.191 -0.121 -1.563
C 1.452 -0.343 -0.624
C 2.108 -0.017 -1.581
H -1.432 -0.922 1.151
H 0.340 -0.126 2.435
H 0.849 -1.744 0.870
H -2.036 1.395 0.224
H -0.538 1.339 -0.732
H 2.688 0.274 -2.420

13
transition state, 46.6 kcal/mol above the reactant
C -0.410 0.823 0.482
N 0.958 1.227 0.298
C 1.043 -0.091 0.889
C -1.178 0.397 -0.619
Cl -2.886 0.170 -0.326
C 1.155 -1.168 0.039
C 0.460 -1.653 -0.913
H -0.901 0.981 1.434
H 1.230 1.947 0.956
H 1.148 -0.182 1.960
H -0.961 0.798 -1.599
H -0.604 -0.950 -0.863
H 0.594 -2.300 -1.759

13
product, -7.8 kcal/mol relative to the reactant
C -0.828 1.321 0.646
N 0.444 0.978 1.049
C 1.221 -0.084 0.604
C -1.579 0.701 -0.269
Cl -3.164 1.299 -0.626
C 0.927 -0.995 -0.299
C 0.753 -1.948 -1.178
H -1.221 2.193 1.151
H 0.854 1.548 1.760
H 2.190 -0.135 1.082
H -1.291 -0.171 -0.825
H 0.318 -2.899 -0.899
H 1.024 -1.810 -2.218

Bond lengths, start to saddle to product (Å; atoms in order): C1–C3 1.49, 1.76, 2.49; C4–H12 1.09, 1.48, 4.12; C7–H12 3.09, 1.28, 1.08